Retro-[4+2] cycloaddition: 12 computed examples (electronic energies, gas phase; products apart; closed-shell steps only; ±3 kJ/mol)

(barrier, reaction energy; kJ/mol)
CSCc1co[nH][nH]o1 | CSCC(=O)C=O.N=N | 12 | -206
NC1=CON2CCC=C=C12 | C#Cc1nocc1N.C=C | 118 | -20
CCC1=COCNS1 | C=N.CCC(=S)C=O | 138 | 76
NCN1C=CCOC1 | C=C/C=N/CN.C=O | 181 | 102
CNC1=CC(C)OCC1 | C=C(/C=C/C)NC.C=O | 193 | 129
CC1CCC=C=C1S | C#C/C(S)=C\C.C=C | 205 | 87
CC1CCC=C=C1S | C=CC.C=CC#CS | 212 | 86
FC1=N[C@H]2CS[C@@H]1[C@H]2F | C=S.FC1=CC(F)C=N1 | 218 | 201
O=C1CC(CS)=C(O)C(Cl)O1 | C=C(CS)/C(O)=C\Cl.O=C=O | 227 | 15
OCC1SCCN=C1OC=S | C=N/C(=C/CO)OC=S.C=S | 243 | 221
CC1=C(C)N(C)CCC1F | C/N=C(C)/C(C)=C\F.C=C | 289 | 171
C=C1CC(=C)C(S)=C(C)N1 | C=C=C.C=C=C(S)C(C)=N | 412 | 296